Isomers by computed energy, kcal/mol (gas phase, electronic energies; best shapes found; machine-learned potential, ±0.5 kcal/mol)

isomer,energy
FC1NCNO1,0
ONC/N=C\F,11
C=NC(F)NO,12